Calculated reactions, lowest barriers found (gas phase, no zero-point energy; products apart; closed-shell steps only)

Start: COC(C)[B-]1(C(C)C)C[NH2+]1

| product | reaction energy (kJ/mol) | barrier (kJ/mol) | kind |
|---|---|---|---|
| COC(C)CB(N)C(C)C | -152 ± 3 | 240 ± 3 |  |
| C=C[B-]1(C(C)C)C[NH2+]1.CO | 78 ± 3 | 288 ± 3 | loss of methanol |


Start: C=C(O)O/C(=C/N(C)P)NO

| product | reaction energy (kJ/mol) | barrier (kJ/mol) | kind |
|---|---|---|---|
| C=C=O.CN(P)/C=C(/[O-])[NH2+]O | 75 ± 3 | 88 ± 3 | loss of ketene |
| CC(=O)O.CN(P)C=C=NO | -42 ± 3 | 147 ± 3 | loss of acetic acid |
| C=C(O)OC(/C=N/C)=N\O.P | 25 ± 3 | 195 ± 9 |  |
| C#CO.CN(P)CC(=O)NO | 83 ± 3 | 237 ± 3 |  |


Start: C[BH2-]/[NH+]=C/CC

| product | reaction energy (kJ/mol) | barrier (kJ/mol) | kind |
|---|---|---|---|
| CBNCCC | -136 ± 2 | 104 ± 2 | [1,3] hydrogen shift |
| BNC(C)CC | -103 ± 2 | 170 ± 2 | [1,3] shift of a group |
| CBN=CCC.[H][H] | 30 ± 2 | 196 ± 2 | loss of hydrogen |
| B/N=C\CC.C | 0 ± 2 | 217 ± 2 | loss of methane |
| CBN[C]CC.[H][H] | 200 ± 2 | 242 ± 2 | loss of hydrogen |
| CCC1[NH2+][BH-]1C | -21 ± 2 | 260 ± 2 |  |
| BN[C]CC.C | 187 ± 2 | 262 ± 2 | loss of methane |
| CB/N=C\CC.[H][H] | 30 ± 2 | 269 ± 2 | loss of hydrogen |
| CCC1[BH2-][NH+]1C | 29 ± 2 | 337 ± 2 |  |
| C[BH2-][NH2+]C1CC1 | 61 ± 2 | 392 ± 2 |  |


Start: CCC(C)(O)C=S

| product | reaction energy (kJ/mol) | barrier (kJ/mol) | kind |
|---|---|---|---|
| C/C(O)=C\S.C=C | 113 ± 2 | 211 ± 2 | loss of ethylene |
| CCC(=O)CCS | -38 ± 2 | 264 ± 2 |  |
| C/C=C(\C)C=S.O | 41 ± 2 | 296 ± 2 | loss of water |
| C=C(C=S)CC.O | 54 ± 2 | 303 ± 2 | loss of water |
| C=S.CCC(C)=O | 72 ± 2 | 305 ± 9 |  |
| CCC(C)=C=S.O | 71 ± 2 | 313 ± 2 | loss of water |
| C.CCC(=O)C=S | 53 ± 2 | 390 ± 2 | loss of methane |
| CC.CC(=O)C=S | 63 ± 2 | 395 ± 2 | loss of ethane |


Start: C[C@@]1(N=S)[C@@H](O)C12NN2

| product | reaction energy (kJ/mol) | barrier (kJ/mol) | kind |
|---|---|---|---|
| CC1=NSNC(=N)C1O | -377 ± 9 | 54 ± 9 |  |


Start: C=CC(=O)C(C)=S

| product | reaction energy (kJ/mol) | barrier (kJ/mol) | kind |
|---|---|---|---|
| CC1=[S+]CC=C1[O-] | 37 ± 2 | 106 ± 2 | ring closure (ring of 5) |
| C=CC1(O)SC1=C | 76 ± 2 | 188 ± 2 |  |
| CC(=S)C1=CCO1 | 97 ± 2 | 215 ± 2 | ring closure (ring of 4) |
| C=CC(=O)C(=C)S | 5 ± 2 | 257 ± 2 | [1,3] hydrogen shift |
| C=C=C(O)C(C)=S | 68 ± 2 | 304 ± 2 | [1,3] hydrogen shift |